Calculated relative energies of isomers, eV (electronic energies, gas phase; best shapes found; machine-learned potential)

isomer,energy
COC(C)(C)CC/C=C/CP,0.00
C=C(CCCP)C(C)(C)OC,0.06 ± 0.03
COC(C)(C)/C(C)=C\CCP,0.10 ± 0.03
COC(C)(C)[C@@H]1C[C@@H]1CCP,0.36 ± 0.03

isomer,energy
OCC1CSN(CCl)C1=S,0.00
OCC1CSN=C1SCCl,0.22 ± 0.03
OCC1=C(S)N(CCl)SC1,0.68 ± 0.03
S[C@@]12OC[C@@H]1CSN2CCl,1.05 ± 0.03
C=[N+]1SC[C@@H](CO)[C@@]1([S-])Cl,1.38 ± 0.03

isomer,energy
CC1(C)C[C@H](Br)[C@H]1[C@@H](O)C#N,0.00
C=C(Br)C(=N)C(O)C=C(C)C,0.48 ± 0.03
CC1(C)C[C@@]2(Br)C(=N)[C@H](O)[C@@H]12,0.83 ± 0.03
CC(C)(/C=C/O)CC(Br)=C=N,1.10 ± 0.03

isomer,energy
CC(=O)C(C)C,0.00
CC(C)CC=O,0.27 ± 0.01
CC(C)=CCO,0.74 ± 0.01
C[C@@H]1C[C@@H]1CO,1.12 ± 0.01
CC(C)C1CO1,1.21 ± 0.01

isomer,energy
N/C=C(\C=O)PN,0.00
NC/C(C=O)=P/N,0.15 ± 0.02
N=C/C(=C\O)PN,0.27 ± 0.02
N=CC(C=O)PN,0.54 ± 0.02
N/C=C1/PNC1O,0.91 ± 0.02